Computed reactions, easiest found (gas phase, electronic energies; products apart; closed-shell steps only; ±0.4 kcal/mol)

reactant: C=C(C)C1COOO1
product: C=C(C)/C=[O+]\[O-].C=O
barrier: 20.2 kcal/mol
reaction energy: +0.5 kcal/mol

reactant: C#CC(C=O)C(=C)N=N
product: C#C/C=C(/C)N=N.[C-]#[O+]
barrier: 51.8 kcal/mol
reaction energy: -7.0 kcal/mol

reactant: C#CC(C=O)C(=C)N=N
product: C#C/C(=C/[O-])C(=C)[NH+]=N
barrier: 54.2 kcal/mol
reaction energy: +32.5 kcal/mol

reactant: C=C(C)[C@H](C)[C@@H](O)CO
product: C=C(C)C(C)C(=C)O.O
barrier: 78.5 kcal/mol
reaction energy: +8.8 kcal/mol

reactant: C=C(C)[C@H](C)[C@@H](O)CO
product: C=C(C)CC.O=CCO
barrier: 88.8 kcal/mol
reaction energy: +15.2 kcal/mol